Easiest reactions found, calculated (gas phase, electronic energies; reactants and products apart; closed-shell steps only)

reaction, barrier, reaction energy (kcal/mol)
CC(C)(C)[SiH2]Cl.NO>>CC(C)(C)[SiH2]ON.Cl,20.2 ± 0.6,4.2 ± 0.6
CC(C)(C)[SiH2]Cl.NO>>CC(C)(C)[SiH](Cl)NO.[H][H],41.9 ± 0.6,-6.2 ± 0.6
CC(C)(C)[SiH2]Cl.NO>>CC(C)C.NO[SiH2]Cl,47.9 ± 0.6,-24.2 ± 0.6
BC.C=C[SiH2]Cl>>BC(CC)[SiH2]Cl,11.2 ± 0.4,-26.7 ± 0.4
BC.C=C[SiH2]Cl>>B.C=C[SiH](C)Cl,11.8 ± 0.4,-0.1 ± 0.4
BC.C=C[SiH2]Cl>>C=C[SiH3].CBCl,12.3 ± 0.4,-1.2 ± 0.4
BC.C=C[SiH2]Cl>>BCC(C)[SiH2]Cl,17.3 ± 0.5,-23.3 ± 0.4
B.N#C[SiH2]Cl>>B/N=C\[SiH2]Cl,4.0 ± 0.3,-33.1 ± 0.3
B.N#C[SiH2]Cl>>BCl.N#C[SiH3],12.3 ± 0.4,-3.3 ± 0.3
FC(F)[SiH2]Cl.S>>FC(F)[SiH](S)Cl.[H][H],45.6 ± 0.4,-11.4 ± 0.4
FC(F)[SiH2]Cl.S>>F.FC[SiH](S)Cl,48.6 ± 0.5,-32.0 ± 0.4
FC(F)[SiH2]Cl.S>>FCF.S[SiH2]Cl,58.8 ± 0.4,-22.8 ± 0.4
CSC(S)OC#N>>CSC=S.N=C=O,14.5 ± 0.5,-21.9 ± 0.5
CSC(S)OC#N>>CS.N#COC=S,40.0 ± 0.5,17.2 ± 0.5
CSC(S)OC#N>>N=C1CSC(S)O1,82.7 ± 0.5,-20.4 ± 0.5
FB(F)F.[SiH3][SiH2]Cl>>FB(F)Cl.F[SiH2][SiH3],26.5 ± 0.5,8.5 ± 0.5
FB(F)F.[SiH3][SiH2]Cl>>FBF.F[SiH]([SiH3])Cl,26.7 ± 0.5,-0.4 ± 0.5
FB(F)F.[SiH3][SiH2]Cl>>FBF.F[SiH2][SiH2]Cl,27.4 ± 0.5,3.9 ± 0.5
FB(F)F.[SiH3][SiH2]Cl>>FB(F)[SiH3].F[SiH2]Cl,56.0 ± 0.5,4.5 ± 0.5
FB(F)F.[SiH3][SiH2]Cl>>F.FB(F)[SiH2][SiH2]Cl,63.3 ± 0.5,37.1 ± 0.5
COOC(=S)S.CPNCSN>>COOC(S)(S)NSCNPC,35.5 ± 0.8,-3.4 ± 0.8
O=C1CCC(F)(Cl)C1=O>>Cl.O=C1CC=C(F)C1=O,58.5 ± 0.6,13.3 ± 0.6
O=C1CCC(F)(Cl)C1=O>>F.O=C1CC=C(Cl)C1=O,64.5 ± 0.6,6.3 ± 0.6
O=C1CCC(F)(Cl)C1=O>>O=CC(=O)C/C=C(\F)Cl,75.5 ± 0.6,17.9 ± 0.6
O=C1CCC(F)(Cl)C1=O>>O=C1C[C@@H](Cl)[C@@H](F)C1=O,76.8 ± 0.7,3.1 ± 0.6
O=C1CCC(F)(Cl)C1=O>>O=C=CCC(F)(Cl)C=O,79.0 ± 0.6,16.6 ± 0.6
O=C1CCC(F)(Cl)C1=O>>C=CC(F)(Cl)C(=O)C=O,83.7 ± 2.1,23.6 ± 0.6
O=C1CCC(F)(Cl)C1=O>>C=CC(F)(Cl)C(O)=C=O,92.9 ± 2.1,34.7 ± 0.6
Br.Cl[SiH2]C1CO1>>Br[SiH2]C1CO1.Cl,32.9 ± 0.5,0.9 ± 0.4
Br.Cl[SiH2]C1CO1>>Cl[Si@@H](Br)[C@H]1CO1.[H][H],35.8 ± 0.4,-19.4 ± 0.4
Br.Cl[SiH2]C1CO1>>C1CO1.Cl[SiH2]Br,49.0 ± 0.4,-23.4 ± 0.4
Br.CC(=O)N[SiH2]Cl>>CC(=N)O[SiH2]Br.Cl,25.4 ± 0.6,4.9 ± 0.5
C=C(C)[SiH2]Cl.S>>C=C(C)[SiH2]S.Cl,35.2 ± 0.4,9.2 ± 0.4
C=C(C)[SiH2]Cl.S>>CC(C)(S)[SiH2]Cl,42.0 ± 0.4,-22.1 ± 0.4
C=C(C)[SiH2]Cl.S>>C=C(C)[SiH](S)Cl.[H][H],43.8 ± 0.4,-11.3 ± 0.4
C=C(C)[SiH2]Cl.S>>C=CC.S[SiH2]Cl,44.1 ± 0.5,-13.1 ± 0.4
C=C(C)[SiH2]Cl.S>>CC(CS)[SiH2]Cl,48.0 ± 0.5,-18.4 ± 0.4
BOC1=[N+]([BH-]2C=NC2C)C1O>>BOC1=NB[C@@H](C)N=C[C@@H]1O,18.7 ± 0.8,-68.9 ± 0.8